[1,3] hydrogen shift: 25 computed examples (gas phase, no zero-point energy; closed-shell steps only)

(barrier, reaction energy; kcal/mol)
CP(C)(=O)C[N+](=O)[O-] | CP(C)(=O)/C=[N+](/[O-])O | 62 ± 1 | 10 ± 1
C=C1N=CN(C)CC1C | C=C1[N-]C[N+](=C)CC1C | 90 ± 2 | 65 ± 2
O=CC(O)CO | O/C=C(/O)CO | 75 ± 1 | 11 ± 1
N=C1CNC1N | NC1=C(N)NC1 | 91 ± 1 | 6 ± 1
CP(C)(=O)CC=O | CP(C)(=O)/C=C\O | 46 ± 1 | -2 ± 1
CP(C)(=O)CC1CCC1 | CP(C)(O)=CC1CCC1 | 58 ± 1 | 37 ± 1
COC[C@@H](O)[C@H](O)C=O | COCC(O)/C(O)=C\O | 78 ± 1 | 9 ± 1
CP(C)(=O)CC(F)F | C=P(C)(O)CC(F)F | 59 ± 1 | 37 ± 1
CC(C)(C=N)C1=C(Br)N1 | CC(C)(C=N)C1N=C1Br | 73 ± 2 | -33 ± 1
CP(C)(=O)CBr | C=P(C)(O)CBr | 59 ± 1 | 38 ± 1
O=C1C=C(O)C(CO)C1 | OCC1C=C(O)C=C1O | 81 ± 1 | 18 ± 1
CP(C)(=O)CC(N)=O | CP(C)(O)=CC(N)=O | 56 ± 1 | 30 ± 1
C[C@@](N)(CS)[C@H](O)F | C[C@@]([NH3+])([CH-]S)[C@H](O)F | 67 ± 1 | 61 ± 1
CB/N=C(/C)C#CC | C=[BH-]/[NH+]=C(/C)C#CC | 76 ± 1 | 28 ± 1
CC#CC(=O)C(C)CCl | CC#C/C(O)=C(\C)CCl | 71 ± 1 | 6 ± 1
NCNC(S)Cl | NC[NH2+]C([S-])Cl | 34 ± 1 | 17 ± 1
CCC1=C(O)C/C1=C(/N)CO | CCC1=C(O)C=C1C(N)CO | 80 ± 1 | 39 ± 1
C/C(CC(C)Cl)=C(/N)C(F)=S | C[C@H](C[C@@H](C)Cl)C(=N)C(F)=S | 69 ± 1 | 0 ± 1
C/N=N/CCS | C=NNCCS | 66 ± 1 | 1 ± 1
CCCC(=N)C(Br)C(N)=O | CCCC(=N)C(Br)C(=N)O | 50 ± 1 | 13 ± 1
CB/N=C(/C)C#CC | C=C(C#CC)NBC | 69 ± 1 | -5 ± 1
C/C(F)=C/PC(F)=S | C/C(F)=C/P=C(\F)S | 40 ± 1 | 5 ± 1
CP(C)CP(C)(C)=O | C=P(C)(O)CP(C)C | 58 ± 1 | 38 ± 1
C=C(O)[C@@](C)(C(O)=S)[C@H](N)O | C=C(O)[C@@](C)(C(=O)S)[C@H](N)O | 32 ± 1 | -9 ± 1
CN(N)C(P)N=S | CN(N)/C(P)=N/S | 44 ± 2 | -27 ± 2